Loss of water: 24 computed examples (gas phase, electronic energies; products apart; closed-shell steps only)

(barrier, reaction energy; kcal/mol)
- CCNCC(C)(O)Cl → C=C(Cl)CNCC.O: 79.4 ± 0.6, 24.0 ± 0.6
- C[C@H](O)CC(=S)C(=O)[C@H](C)O → C=CC(=O)C(=S)CC(C)O.O: 73.2 ± 0.8, 15.4 ± 0.8
- CC[C@H](C)[C@@](C)(O)COC → CCC(C)/C(C)=C/OC.O: 71.5 ± 0.4, 12.4 ± 0.4
- C[SiH2]C/N=N/C(C)/C(O)=C/O → C[SiH2]C/N=N/C(C)=C=CO.O: 83.7 ± 0.8, 30.0 ± 0.8
- CC(O)(O)/C(O)=N/O → CC(O)(O)N=C=O.O: 35.3 ± 0.6, -34.2 ± 0.6
- CCNCC(C)(O)Cl → CCN/C=C(\C)Cl.O: 81.6 ± 0.6, 19.0 ± 0.6
- C[Si](C)(Cl)CCO → C=C[Si](C)(C)Cl.O: 65.2 ± 0.5, 13.2 ± 0.5
- C[C@H](O)CC(=S)C(=O)[C@H](C)O → C/C=C/C(=S)C(=O)C(C)O.O: 50.1 ± 0.8, 11.1 ± 0.8
- CC/C(=C(/C)O)C(C)F → C=C=C(CC)C(C)F.O: 85.3 ± 0.6, 28.9 ± 0.6
- CCC(C)(CN(C)O)NO → CCC(C)(/C=N/C)NO.O: 61.5 ± 0.7, -24.1 ± 0.7
- CCC1(O)CCCC/C1=N/S → CCC1=C(N=S)CCCC1.O: 51.0 ± 0.8, 21.3 ± 2.1
- O=C1OC[C@H](CO)[C@@H]1Cl → C=C1COC(=O)C1Cl.O: 69.6 ± 0.6, 13.1 ± 0.6
- C[C@H]1[SiH2][C@@H]1CO → C=C1[SiH2]C1C.O: 71.2 ± 0.4, 19.0 ± 0.4
- CC(O)(O)/C(O)=N/O → C=C(O)/C(O)=N/O.O: 71.2 ± 0.6, 14.6 ± 0.6
- C/C=C(\O)C(Cl)NO → C/C=C(\O)C(=N)Cl.O: 64.6 ± 0.6, -27.6 ± 0.6
- OCCCSC#CF → C=CCSC#CF.O: 70.9 ± 0.6, 12.7 ± 0.6
- CO[C@H](C)[C@](C)(O)SN → C=C(SN)C(C)OC.O: 76.3 ± 0.6, 15.4 ± 0.6
- C#C[C@H]1COC(=O)[C@H]1CCO → C#C[C@H]1COC(=O)[C@H]1C=C.O: 72.1 ± 0.4, 14.9 ± 0.4
- C=NSC1=CC(C)(O)CC1=C → C=NSC1=CC(=C)CC1=C.O: 64.1 ± 0.8, 11.0 ± 0.8
- C=C(O)/C(C#CO)=C(/C)N → C=C=C(C#CO)C(C)=N.O: 50.0 ± 0.7, 29.7 ± 0.7
- C/C=C(\Cl)C(C)(O)CN → C/C=C(Cl)/C(C)=C/N.O: 72.5 ± 0.6, 8.8 ± 0.6
- CC(O)(O)/C(O)=N/O → C/C(O)=C(/O)N=O.O: 75.6 ± 0.6, 24.6 ± 0.6
- CC(=C=C=O)C(O)O → CC(=C=C=O)C=O.O: 47.4 ± 0.3, 8.8 ± 0.3
- C[C@H]1S[C@](O)(Cl)OC[C@H]1CO → C=C1CO[C@@](O)(Cl)S[C@@H]1C.O: 68.4 ± 0.8, 12.2 ± 0.8